[3,3] sigmatropic shift, calculated (gas phase, no zero-point energy; machine-learned potential)

reaction energy, barrier in kJ/mol
- C=CC(CN)OC(=O)CCN → NC/C=C\COC(=O)CCN: +9 ± 3, 210 ± 3
- C=CC(OC(=O)CC(=O)O)C(C)C → CC(C)/C=C/COC(=O)CC(=O)O: +7 ± 2, 172 ± 2
- C=CC(CC#N)OC(=O)CC(F)F → N#CC/C=C/COC(=O)CC(F)F: 0 ± 4, 176 ± 4
- C=CCC(=O)OC([SiH3])C=C → C=CCC(=O)OC/C=C/[SiH3]: -19 ± 3, 178 ± 3
- C=CC(F)OC(C)=O → CC(=O)OC/C=C/F: +20 ± 2, 195 ± 2
- C=CC(CCl)OC(=O)CCF → O=C(CCF)OC/C=C/CCl: +2 ± 3, 189 ± 3
- C=CC(OC(=O)CP(C)C)c1cccs1 → CP(C)CC(=O)OC/C=C/c1cccs1: -22 ± 4, 166 ± 4
- C=CC(OC(C)=O)P(C)C → CC(=O)OC/C=C/P(C)C: -8 ± 3, 168 ± 3
- C=CC(OC(C)=O)C(F)(F)F → CC(=O)OC/C=C/C(F)(F)F: -3 ± 3, 197 ± 3
- C=CC(F)OC(=O)CN(C)C → CN(C)CC(=O)OC/C=C\F: +20 ± 3, 199 ± 3